Easiest reactions found, calculated (electronic energies, gas phase; products apart; from a machine-learned potential)

**NSC(N)(O)N=O**
1. N=O.NSC(N)=O; barrier 1.68 ± 0.02 eV, reaction energy 0.07 ± 0.09 eV
2. N=C(O)SN.N=O; barrier 1.95 ± 0.09 eV, reaction energy 0.67 ± 0.09 eV
3. N=C(N=O)SN.O; barrier 2.67 ± 0.02 eV, reaction energy 0.64 ± 0.02 eV